Computed reactions, easiest found (gas phase, electronic energies; reactants and products apart)

C=C1CCC1O.CCSC=C=S

| product | barrier (kcal/mol) | reaction energy (kcal/mol) | kind |
|---|---|---|---|
| C=C1CCC1OC(=S)CSCC | 46.4 ± 0.9 | -30.3 ± 0.8 | addition |
| CCS[C@@H](C=S)CC1=CC[C@H]1O | 47.9 ± 0.8 | -25.4 ± 0.8 | addition |

* * *

N=C=C(O)F.O=C(F)S

| product | barrier (kcal/mol) | reaction energy (kcal/mol) | kind |
|---|---|---|---|
| N=C(OC(F)=S)C(O)F | 10.9 ± 0.6 | -27.9 ± 0.6 | addition |
| N=CC(O)(F)OC(F)=S | 12.0 ± 0.7 | -33.2 ± 0.6 | addition |
| N/C(OC(F)=S)=C(\O)F | 12.6 ± 0.6 | -25.4 ± 0.7 | addition |
| N=C(C(=O)F)C(O)(F)S | 13.4 ± 0.6 | -43.2 ± 0.6 | addition |

* * *

C/N=C\CCF.CC[Si]1(C)CO1

| product | barrier (kcal/mol) | reaction energy (kcal/mol) | kind |
|---|---|---|---|
| CC[Si](C)(F)OCCC/C=N\C | 41.8 ± 0.8 | -95.5 ± 0.8 |  |

* * *

N[C@@H]1[C@@H](CF)[C@H]1C(=O)F

| product | barrier (kcal/mol) | reaction energy (kcal/mol) | kind |
|---|---|---|---|
| N[C@H]1OC(F)=C[C@@H]1CF | 30.8 ± 0.6 | +4.4 ± 0.6 | [1,3] shift of a group |
| N[C@@H](F)[C@H](C=C=O)CF | 40.5 ± 0.7 | +5.8 ± 0.6 |  |
| [NH3+][C@@H]1[C-](CF)[C@H]1C(=O)F | 70.0 ± 0.6 | +66.0 ± 0.6 | [1,3] hydrogen shift |
| NC(/C=C/F)CC(=O)F | 73.9 ± 2.1 | -3.4 ± 0.6 |  |
| N[C@H]1/C(=C(\O)F)[C@@H]1CF | 82.7 ± 0.6 | +37.1 ± 0.6 | [1,3] hydrogen shift |
| N[C@H]1[C@H](F)[C@@H]1CF.[C-]#[O+] | 104.6 ± 0.6 | +24.7 ± 0.6 | loss of carbon monoxide |

* * *

C/C=C1\CCCN\C1=N\C

| product | barrier (kcal/mol) | reaction energy (kcal/mol) | kind |
|---|---|---|---|
| C/C=C1\CCCN=C1NC | 41.5 ± 0.7 | -5.2 ± 0.7 | [1,3] hydrogen shift |

* * *

CNC#CC(NC)SC

| product | barrier (kcal/mol) | reaction energy (kcal/mol) | kind |
|---|---|---|---|
| C=S.CNC=C=CNC | 36.0 ± 0.6 | +22.6 ± 0.6 |  |
| C/N=C/C#CNC.CS | 41.3 ± 0.6 | +13.9 ± 0.6 | loss of methanethiol |
| C#CNC.C/N=C/SC | 68.5 ± 0.6 | +14.2 ± 0.6 |  |
| C/N=C\[C-]1C(SC)[NH+]1C | 76.5 ± 0.6 | +29.3 ± 0.6 |  |

* * *

C=C(CCC)SNCC

| product | barrier (kcal/mol) | reaction energy (kcal/mol) | kind |
|---|---|---|---|
| CC=N.CCCC(C)=S | 39.0 ± 0.6 | +4.4 ± 0.6 |  |
| C=C.C=C(CCC)SN | 77.2 ± 0.6 | +21.0 ± 0.6 | loss of ethylene |
| C.C=NSC(=C)CCC | 89.3 ± 2.1 | +16.9 ± 0.6 | loss of methane |
| CCCC1(C)CCNS1 | 101.1 ± 0.7 | -12.4 ± 0.6 |  |
| CCNSC1(C)CCC1 | 103.2 ± 0.6 | +3.2 ± 0.6 |  |

* * *

CC(=C=O)C(Br)CF

| product | barrier (kcal/mol) | reaction energy (kcal/mol) | kind |
|---|---|---|---|
| C/C(=C\CF)C(=O)Br | 30.7 ± 0.6 | -9.4 ± 0.6 | [1,3] shift of a group |
| C/C(=C/CF)C(=O)Br | 30.9 ± 0.6 | -9.3 ± 0.6 | [1,3] shift of a group |
| C[C@@]1(C=O)[C@H](F)[C@H]1Br | 65.5 ± 2.1 | +10.0 ± 0.6 |  |
| C=C(Br)C(C)=C=O.F | 66.8 ± 0.6 | +9.7 ± 0.6 | loss of hydrogen fluoride |
| O=C1C[C@@H]1[C@H](Br)CF | 77.3 ± 0.6 | +21.7 ± 0.6 |  |
| C/C(=C\Br)C(=O)CF | 79.5 ± 0.6 | -2.0 ± 0.6 | [1,3] shift of a group |

* * *

CC1=NPC(C)(O)CC1

| product | barrier (kcal/mol) | reaction energy (kcal/mol) | kind |
|---|---|---|---|
| CC(=O)CC/C(C)=[NH+]\[PH-] | 51.6 ± 0.6 | +21.2 ± 0.6 |  |
| CC1=NP=C(C)CC1.O | 53.5 ± 0.6 | +8.7 ± 0.7 | loss of water |
| C[C@@H]1CC[C@](C)(O)P=N1 | 55.2 ± 0.6 | +6.9 ± 0.6 | [1,3] hydrogen shift |
| CC1=CCC(C)=NP1.O | 66.7 ± 0.6 | +8.6 ± 0.7 | loss of water |
| C/C(O)=C/CC(C)N=P | 83.2 ± 0.6 | +26.7 ± 0.6 |  |
| CCC1(C)OC(C)=NP1 | 88.5 ± 0.6 | -6.5 ± 0.6 |  |
| CC/C(C)=N\PC(C)=O | 90.3 ± 0.6 | +7.1 ± 0.6 |  |

* * *

C=C[C@@]1(Cl)O[C@@H]1Cl

| product | barrier (kcal/mol) | reaction energy (kcal/mol) | kind |
|---|---|---|---|
| C=CC(Cl)(Cl)C=O | 38.0 ± 0.5 | -15.3 ± 0.5 |  |
| C=CC(Cl)C(=O)Cl | 47.3 ± 2.1 | -27.5 ± 0.5 |  |
| C=CC(=O)C(Cl)Cl | 47.8 ± 0.5 | -21.2 ± 0.5 |  |
| C=C[C-](Cl)/[O+]=C\Cl | 53.5 ± 2.1 | +40.4 ± 2.1 | ring opening |
| ClC/C=C1/OC1Cl | 55.7 ± 0.5 | +8.4 ± 0.5 | [1,3] shift of a group |

* * *

CN/C=C(\Br)N(C)C(C)N

| product | barrier (kcal/mol) | reaction energy (kcal/mol) | kind |
|---|---|---|---|
| C/N=C(\Br)CNC.CC=N | 46.0 ± 0.7 | +11.9 ± 0.7 |  |
| C/N=C(\Br)CNC.C=CN | 52.8 ± 0.7 | +14.9 ± 0.7 |  |
| CN/[C-]=C(\Br)[NH+](C)C(C)N | 62.6 ± 0.7 | +52.2 ± 0.7 | [1,3] hydrogen shift |
| CC=N.CN/C=C(\Br)NC | 62.6 ± 0.7 | +21.3 ± 0.7 |  |

* * *

S=C=N[C@@H]1C[C@@H]2CC2=C1Cl

| product | barrier (kcal/mol) | reaction energy (kcal/mol) | kind |
|---|---|---|---|
| N#CS[C@@]12C[C@H]1CC=C2Cl | 46.1 ± 0.7 | +29.9 ± 0.7 | [3,3] sigmatropic shift |